Calculated relative energies of isomers, kJ/mol (electronic energies, gas phase; best shapes found; from a machine-learned potential)

C[C@]1(S)OCNC[C@@H]1CO < CC(=S)C(CO)CNCO < CC(=S)OCNCCCO < C=C(S)C(CO)CNCO
0, 39 ± 3, 42 ± 3, 67 ± 3

C=CC(=O)/C([NH2+]C)=C(/[O-])F < COC1(F)CC=C([O-])C1=[NH2+] < C=CC(=O)/C(N)=C(\F)OC < C=CC1(O)N/C1=C(/F)OC
0, 73 ± 3, 79 ± 3, 242 ± 3

C=CC(=C)CC(N)=O < C=C=C1COC(N)C1 < C=C=C(C)COC=N < C#CC(=C)CC(N)O < C=C=C(/C=C/N)CO
0, 143 ± 2, 164 ± 2, 181 ± 2, 183 ± 2

C/C=C\C[SiH3] < C=CC(C)[SiH3] < CCC1C[SiH2]1
0, 10 ± 1, 44 ± 1

O=C1CCC(C[SiH3])O1 < O=C(O)C/C=C/C[SiH3] < OC(O)=C/C=C/C[SiH3]
0, 37 ± 2, 124 ± 2

C=CC(P(C)C)S(C)=O < C=C[CH-][S+](C)OP(C)C < C=C[C-](P(C)C)[S+](C)O < C=CC(P(C)C)[S+]([CH2-])O
0, 54 ± 3, 93 ± 3, 130 ± 3